Computed barriers for different R in [R]C1=CC1 with ammonia (addition) (gas phase, no zero-point energy; relative to separate molecules; lowest routes found)

R = chloro: ClC1=CC1.N → [NH3+]C1C[C-]1Cl

barrier, kJ/mol
ClC1=CC1.N → [NH3+]C1C[C-]1Cl: 128 ± 1
CCC1=CC1.N → CC[C-]1CC1[NH3+]: 157 ± 2
C#CCC1=CC1.N → C#CC[C-]1CC1[NH3+]: 140 ± 2
N.N#Cc1ccc(C2=CC2)cc1 → N#Cc1ccc([C-]2CC2[NH3+])cc1: 120 ± 4
BrC1=CC1.N → [NH3+]C1C[C-]1Br: 122 ± 1
N.N#CC1=CC1 → N#C[C-]1CC1[NH3+]: 92 ± 2
FC(F)(F)OC1=CC1.N → [NH3+]C1C[C-]1OC(F)(F)F: 133 ± 3
FC1=CC1.N → [NH3+]C1C[C-]1F: 146 ± 2